Calculated relative energies of isomers, eV (electronic energies, gas phase; best shapes found; ±0.02 eV)

isomer,energy
C[C@@H](N)[C@H](S)C(=O)S,0.00
C[C@@H](N)[C@@H](S)C(O)=S,0.04
C[C@@H](N)[C@H]1S[C@]1(O)S,0.56
CC(N)/C(S)=C(/O)S,0.57

isomer,energy
C#CP(CC)C(C)/C=N/N,0.00
C#CP(CC)/C(C)=C\NN,0.31
C#CP(CC)C(C)C1NN1,0.69